[R]C(Br)CC(F)F (loss of hydrogen bromide): computed barriers for 5 substituents R (gas phase, no zero-point energy; products apart; closed-shell steps only; lowest routes found; from a machine-learned potential)

R = fluoromethyl: FCC(Br)CC(F)F → Br.FC/C=C/C(F)F

| R | barrier (kcal/mol) | reaction energy (kcal/mol) |
|---|---|---|
| 4-(trifluoromethyl)phenyl | 52.6 ± 1.1 | 19.6 ± 1.1 |
| carbamoyl | 58.4 ± 0.6 | 21.2 ± 0.6 |
| fluoromethyl | 60.6 ± 0.6 | 22.1 ± 0.6 |
| H | 63.0 ± 0.4 | 23.1 ± 0.5 |
| trifluoromethyl | 67.7 ± 0.7 | 22.1 ± 0.7 |